Calculated relative energies of isomers, eV (electronic energies, gas phase; best shapes found; ±0.02 eV)

BC1=CNN/C1=C\C  0.00
BC#C/C(=C/C)NN  1.30
[BH2-]=C=C=C(CC)[NH+]=N  1.43
B=C=C=C(CC)NN  2.38
[BH3-]C#C/C(C=C)=[NH+]\N  2.43

---

C=C(C)/C(C)=N/CC  0.00
C=C(C)C(=C)NCC  0.13
C=CC(C)(C)/N=C/C  0.16
CC/N=C1\CC1(C)C  0.90
C=C1N(CC)C1(C)C  1.10
C[CH-][N+]1=C(C)C1(C)C  2.39

---

CC(C)[C@]1(C)S[C@H]1C  0.00
C/C(S)=C(\C)C(C)C  0.16
CC(C)=C(C)C(C)S  0.20
C=C(C(C)C)C(C)S  0.26

---

O=C(O)C[SiH2]CC=P  0.00
O=C1C[SiH2]CC(P)O1  0.02
C=C1O[SiH2]CC(P)O1  0.05
O=C(O)C[SiH2]/C=C/P  0.08
C[SiH2]CC(=O)OC=P  0.39
O=CC[SiH2]CC(=O)P  0.54
O=C=C[SiH2]CC(O)P  0.93

---

CC[C@@H]1C[C@@H](O)[C@H](C)O1  0.00
CC[C@H](C)O[C@@H](C)C=O  0.41
CCC(C)O/C(C)=C/O  0.75

---

C=C1[C@H](N)[C@H](C)C[C@H]1C  0.00
C[C@@H]1C[C@@H](C)[C@]2(C)N[C@H]12  0.23
C=C(C=N)C(C)CCC  0.39
C=C[C@H](C)C[C@@H](C)C=N  0.55